Easiest computed reactions found for OCO, by partner (gas phase, electronic energies; reactants and products apart; machine-learned potential)

methylenetrimethylphosphorane: CP(C)(C)(C)OCO, barrier -7 ± 2 kJ/mol, ΔE -90 ± 2 kJ/mol
2-methoxybutadiene: C=CC(C)(OC)OCO, barrier 202 ± 2 kJ/mol, ΔE -56 ± 2 kJ/mol
ethanol: CCO.O=CO.[H][H], barrier 216 ± 1 kJ/mol, ΔE +43 ± 1 kJ/mol
formic acid: OCOC(O)O, barrier 169 ± 1 kJ/mol, ΔE -2 ± 1 kJ/mol
hydroxyborane: OCO[BH2-][OH2+], barrier 59 ± 2 kJ/mol, ΔE -32 ± 1 kJ/mol
cyclopentadiene: OCOC1C=CCC1, barrier 213 ± 2 kJ/mol, ΔE -47 ± 1 kJ/mol